Computed reactions, easiest found (gas phase, no zero-point energy; relative to separate molecules; products apart, ions in contact; closed-shell steps only; from a machine-learned potential)

**CC1(C#N)OC(=O)SCS1**
→ C[C-](C#N)[S+]1CS1.O=C=O: activation energy 35.0 ± 0.7 kcal/mol, ΔE = +19.3 ± 0.7 kcal/mol
→ C=S.CC(=S)C#N.O=C=O: activation energy 46.0 ± 0.7 kcal/mol, ΔE = +19.4 ± 0.7 kcal/mol
→ C=S.CC(=O)C#N.O=C=S: activation energy 49.7 ± 0.7 kcal/mol, ΔE = +24.1 ± 0.7 kcal/mol
→ CC(=C=N)OC(=O)SC=S: activation energy 62.3 ± 0.7 kcal/mol, ΔE = +34.3 ± 0.7 kcal/mol
→ CC1(C#N)OSCS1.[C-]#[O+]: activation energy 75.5 ± 0.7 kcal/mol, ΔE = +25.7 ± 0.7 kcal/mol
→ CC(C#N)(OC=O)SC=S: activation energy 84.9 ± 0.8 kcal/mol, ΔE = +15.9 ± 0.7 kcal/mol
→ CC(=O)SCSC(=O)C#N: activation energy 91.1 ± 0.7 kcal/mol, ΔE = -0.3 ± 0.7 kcal/mol
**CC(Br)C#N.O=C=C(S)C=O**
→ CC(Br)/C=N/C(=O)C(=S)C=O: activation energy 32.6 ± 0.9 kcal/mol, ΔE = -6.8 ± 0.8 kcal/mol
**C#CC(F)C(C)(C)C**
→ C=C(C)C.C=C=CF: activation energy 64.0 ± 0.6 kcal/mol, ΔE = +28.1 ± 0.6 kcal/mol
→ CC(C)(C)C=C=CF: activation energy 65.3 ± 0.6 kcal/mol, ΔE = +2.1 ± 0.6 kcal/mol
→ CC(C)(C)C1C=C1F: activation energy 77.2 ± 0.6 kcal/mol, ΔE = +23.9 ± 0.6 kcal/mol
→ CC(C)(C)C1=CC1F: activation energy 92.8 ± 2.1 kcal/mol, ΔE = +9.4 ± 0.6 kcal/mol
**BN(C)CC.OC=S**
→ CCN(C)BSCO: activation energy 24.4 ± 0.6 kcal/mol, ΔE = -31.8 ± 0.6 kcal/mol
→ C=S.CCN(C)BO: activation energy 35.9 ± 0.6 kcal/mol, ΔE = -26.7 ± 0.6 kcal/mol
→ CCN(C)BOC=S.[H][H]: activation energy 38.7 ± 0.6 kcal/mol, ΔE = -17.1 ± 0.6 kcal/mol
→ CCN(C)BC(O)S: activation energy 40.8 ± 0.6 kcal/mol, ΔE = -16.6 ± 0.6 kcal/mol
**C/N=C1/CC(C)N1O**
→ C=CC.CN=C=NO: activation energy 55.5 ± 0.6 kcal/mol, ΔE = +26.4 ± 0.6 kcal/mol
→ C/N=C1/CC(C)=N1.O: activation energy 63.1 ± 0.6 kcal/mol, ΔE = -21.3 ± 0.6 kcal/mol
**CC(=O)NCC(C)([O-])O**
→ C/C([O-])=N/CC(C)(O)O: activation energy 4.9 ± 0.6 kcal/mol, ΔE = -7.2 ± 0.6 kcal/mol
→ C=C([O-])NCC(C)(O)O: activation energy 25.3 ± 0.7 kcal/mol, ΔE = +8.2 ± 0.7 kcal/mol
→ CC(=N)[O-].CC1(O)CO1: activation energy 46.6 ± 0.6 kcal/mol, ΔE = +25.2 ± 0.6 kcal/mol
→ CC(=O)N[CH-]C(C)(O)O: activation energy 48.2 ± 0.7 kcal/mol, ΔE = +33.7 ± 0.6 kcal/mol
→ [CH2-]C(O)(O)CNC(C)=O: activation energy 51.7 ± 0.6 kcal/mol, ΔE = +35.6 ± 0.6 kcal/mol
**CC#C[C@](F)(OC)[C@](C)(N)F**
→ CC#CC(F)(OC)C(C)=N.F: activation energy 49.3 ± 0.8 kcal/mol, ΔE = +15.4 ± 0.8 kcal/mol
→ C=O.CC=C=C(F)C(C)(N)F: activation energy 56.0 ± 0.8 kcal/mol, ΔE = +20.4 ± 0.8 kcal/mol
→ COC(=C=C(C)F)C(C)(N)F: activation energy 57.5 ± 0.8 kcal/mol, ΔE = +3.2 ± 0.8 kcal/mol
→ CC(=N)F.CC=C=C(F)OC: activation energy 63.5 ± 0.8 kcal/mol, ΔE = +23.4 ± 0.8 kcal/mol
→ C=C(N)F.CC=C=C(F)OC: activation energy 73.8 ± 0.8 kcal/mol, ΔE = +35.0 ± 0.8 kcal/mol
→ C/C=C1/N[C@](C)(F)[C@@]1(F)OC: activation energy 80.8 ± 0.8 kcal/mol, ΔE = -5.0 ± 0.8 kcal/mol
→ CO[C@@]1(F)C=C(C)C[C@@]1(N)F: activation energy 87.0 ± 0.8 kcal/mol, ΔE = -28.1 ± 0.8 kcal/mol
**C=C(O)C(C)C(C)(C)C**
→ CC(=O)C(C)C(C)(C)C: activation energy 56.1 ± 0.4 kcal/mol, ΔE = -11.7 ± 0.4 kcal/mol
→ C/C=C(/C)O.C=C(C)C: activation energy 59.7 ± 0.4 kcal/mol, ΔE = +19.9 ± 0.4 kcal/mol
→ C/C=C(\C)O.C=C(C)C: activation energy 60.9 ± 0.4 kcal/mol, ΔE = +21.0 ± 0.4 kcal/mol
→ CC(C)(C)[C@H]1C[C@]1(C)O: activation energy 83.9 ± 0.4 kcal/mol, ΔE = +11.7 ± 0.4 kcal/mol
→ C=C=O.CCC(C)(C)C: activation energy 89.5 ± 0.4 kcal/mol, ΔE = +15.6 ± 0.4 kcal/mol
→ C.C=C(O)C(C)=C(C)C: activation energy 113.5 ± 0.4 kcal/mol, ΔE = +18.6 ± 0.4 kcal/mol
→ C#CO.CCC(C)(C)C: activation energy 119.0 ± 0.4 kcal/mol, ΔE = +49.2 ± 0.4 kcal/mol
**C/N=C/C(C)=C\C(CBr)OC**
→ CN/C=C(C)\C=C(/CBr)OC: activation energy 31.1 ± 0.8 kcal/mol, ΔE = -1.6 ± 0.8 kcal/mol
→ C/N=C/C(C)/C=C/CBr.C=O: activation energy 54.0 ± 0.8 kcal/mol, ΔE = +13.0 ± 0.8 kcal/mol
→ C/N=C/C(C)/C=C\CBr.C=O: activation energy 56.3 ± 0.8 kcal/mol, ΔE = +13.9 ± 0.8 kcal/mol
→ Br.C=C(/C=C(C)\C=N\C)OC: activation energy 58.6 ± 0.8 kcal/mol, ΔE = +11.9 ± 0.8 kcal/mol
→ CO/C=C/C(C)=C\N(C)CBr: activation energy 65.2 ± 0.8 kcal/mol, ΔE = +2.8 ± 0.8 kcal/mol
→ C/N=C/C(C)=C=CCBr.CO: activation energy 72.4 ± 0.8 kcal/mol, ΔE = +25.6 ± 0.8 kcal/mol
**C#CO/C(C)=C(\C)CC[SiH3]**
→ C=C=C(C)CC[SiH3].C=C=O: activation energy 44.5 ± 0.7 kcal/mol, ΔE = -5.0 ± 0.7 kcal/mol
→ C#CC(C)(CC[SiH3])C(C)=O: activation energy 59.2 ± 2.1 kcal/mol, ΔE = -31.0 ± 0.7 kcal/mol
**C=NC#CC(C)(C)CF**
→ C=N[C][C@H]1C[C@@]1(C)CF: activation energy 74.1 ± 0.6 kcal/mol, ΔE = +15.0 ± 0.6 kcal/mol
→ C=N[C][C@H]1C[C@]1(C)CF: activation energy 74.2 ± 0.6 kcal/mol, ΔE = +15.1 ± 0.7 kcal/mol
→ C=NC(=C=C(C)C)CF: activation energy 76.4 ± 2.1 kcal/mol, ΔE = -3.7 ± 0.6 kcal/mol
→ C=N[C][C@H]1[C@H](F)C1(C)C: activation energy 77.0 ± 0.6 kcal/mol, ΔE = +16.8 ± 0.7 kcal/mol
→ CN=C=C1CC1(C)CF: activation energy 77.2 ± 0.6 kcal/mol, ΔE = +5.9 ± 0.6 kcal/mol
→ CN=C=C1C(F)C1(C)C: activation energy 78.9 ± 0.6 kcal/mol, ΔE = +6.8 ± 0.6 kcal/mol
→ CC1(C)C#CNCC1F: activation energy 126.7 ± 0.6 kcal/mol, ΔE = +23.2 ± 0.6 kcal/mol
**NC1(Cl)CN=C(F)SC1**
→ Cl.N=C1CN=C(F)SC1: activation energy 29.9 ± 0.6 kcal/mol, ΔE = +19.9 ± 0.6 kcal/mol
→ FC1=NCC(Cl)(CS)N1: activation energy 51.4 ± 0.7 kcal/mol, ΔE = +1.7 ± 0.6 kcal/mol
→ N=C1CNC(F)(Cl)SC1: activation energy 65.4 ± 0.6 kcal/mol, ΔE = +12.9 ± 0.6 kcal/mol
→ F[C@]12NC[C@](Cl)(CS1)N2: activation energy 68.9 ± 0.6 kcal/mol, ΔE = +8.0 ± 0.6 kcal/mol